Easiest reactions found, calculated (gas phase, no zero-point energy; reactants and products apart)

product, reaction energy, barrier (kcal/mol)

N#CCP.O=CN1SC1F
O[C@@H](N=C=CP)N1S[C@H]1F	14.8 ± 0.7	40.3 ± 0.7
N#CCP[C@@H](O)N1S[C@@H]1F	-11.7 ± 0.7	51.8 ± 0.7

CCC(=C/N=C(\F)NC)CC
CCC(=CN=C=NC)CC.F	20.1 ± 0.8	46.1 ± 0.8
CCC(=CN1C(F)N1C)CC	47.9 ± 0.8	81.7 ± 2.1